[3,3] sigmatropic shift: 10 computed examples (electronic energies, gas phase; machine-learned potential)

barrier in kJ/mol
- CC=C1CC(C)(N=S)C1 → C=C1CC(C)=NSC1C: 81 ± 9
- C=C=CN(OC=C)C(=O)CC → C=C(/C=N/C(=O)CC)CC=O: 99 ± 3
- C=C(Cl)C(N)(N)O/C(C)=C/C → CC(=O)C(C)CC(Cl)=C(N)N: 104 ± 3
- C=C1C=C(CS)ON1 → N=C1CC1C(=O)CS: 122 ± 9
- C/C=N/C(=O)CC(=O)S → C=C(S)OC(C)N=C=O: 133 ± 3
- C=CC(=O)C(N)C#CF → NC=C=C(F)CC=C=O: 142 ± 3
- C#C[C@H]1C[C@H]1c1ccccc1 → C1=CCC=C2C=CC=CC2C=1: 147 ± 2
- C#CC(C)(C)C(C)C=C → C/C=C/CC=C=C(C)C: 149 ± 2
- CC#C[C@H]1C[C@H]1[N+](=O)[O-] → CC1=C=CCC=[N+]([O-])O1: 154 ± 3
- N#C[C@H]1C[C@H]1c1cccs1 → C1=CCC=C2SC=CC2N=1: 201 ± 3